Addition, calculated reaction energy and barrier (gas phase, electronic energies; relative to separate molecules; closed-shell steps only; machine-learned potential)

(reaction energy, barrier; kJ/mol)
- Nc1ccccc1.SCC1CC1 → NC1(SCC2CC2)C=CCC=C1: 60 ± 4, 177 ± 4
- SCc1ccncc1.[SiH4] → [SiH3]C1C=C(CS)CC=N1: 5 ± 3, 184 ± 3
- C=[N+]=[N-].CC#CCN=[N+]=[N-] → C=C=C(CN=[N+]=[N-])[N+](=C)[NH-]: 32 ± 3, 189 ± 3
- C1=CCC=C1.OB(O)CS → OB(O)CSC1CC=CC1: -74 ± 3, 190 ± 3
- CC(=O)CCS.c1ccoc1 → CC(=O)CCSC1CC=CO1: -22 ± 3, 212 ± 3
- N#CCS.Nc1ccccc1 → N=C1C=CC=CC1/N=C/CS: 106 ± 3, 231 ± 3
- C#[N+][O-].C=C(C)CS → C=C(C)C(S)/C=N\O: -134 ± 2, 238 ± 9
- N#CCCS.c1ccoc1 → N#CC[C@H](S)[C@H]1C=CCO1: -20 ± 3, 276 ± 3
- CS.c1ccncc1 → SCC1C=CCN=C1: 43 ± 2, 291 ± 2
- C=CC=C.SCOc1ccccc1 → C=CC(=C)C1C=CCC(OCS)=C1: 38 ± 4, 292 ± 4